Loss of methanethiol, calculated barrier and reaction energy (gas phase, no zero-point energy; products apart; closed-shell steps only; from a machine-learned potential, ±0.6 kcal/mol)

(barrier, reaction energy; kcal/mol)
- COC(C)(S)CCC=O → CC(=O)CCC=O.CS: 73.7, -1.5
- CN/C=C(/C)CSC → C=C(C)/C=N/C.CS: 35.1, 15.2
- CC=C=C(F)CSC → C=C(F)C#CC.CS: 62.3, 18.2
- CSC1(C)CCCC1(C)C → CC1=CCCC1(C)C.CS: 63.4, 17.6
- C=C(SC)C1(S)CC[SiH2]1 → C#CC1(S)CC[SiH2]1.CS: 79.9, 36.0
- CSP(S)C(F)C(C)C → CC(C)C(F)P=S.CS: 34.0, 29.2